Calculated reactions, lowest barriers found (electronic energies, gas phase; relative to separate molecules; ±0.6 kcal/mol)

# N=C1CCON1.NC1=CONC1
- N=C1CNO[C@H]1[C@]1(N)CCON1: Ea = 23.5 kcal/mol, energy change -23.9 kcal/mol  (addition)
- NC1=CON(C2(N)CCON2)C1: Ea = 34.9 kcal/mol, energy change -17.2 kcal/mol  (addition)
- NC1(NC2=CCON2)CNOC1: Ea = 38.5 kcal/mol, energy change -11.1 kcal/mol  (addition)

# C=COC.O/C=C\S
- CO[C@H](C)[C@H](O)C=S: Ea = 17.1 kcal/mol, energy change -20.6 kcal/mol  (addition)
- CO[C@H](C)[C@H](S)C=O: Ea = 25.8 kcal/mol, energy change -25.9 kcal/mol  (addition)
- COCCC(O)C=S: Ea = 28.1 kcal/mol, energy change -19.6 kcal/mol  (addition)
- CO[C@H](C)[C@@H](S)C=O: Ea = 30.3 kcal/mol, energy change -26.1 kcal/mol  (addition)
- COCCC(S)C=O: Ea = 40.3 kcal/mol, energy change -25.5 kcal/mol  (addition)
- COCCO/C=C\S: Ea = 65.0 kcal/mol, energy change -6.6 kcal/mol  (addition)